Calculated reaction energies (electronic energies, gas phase; relative to separate molecules; products apart, ions in contact; closed-shell steps only; machine-learned potential)

reaction, reaction energy (kJ/mol)
C=[N+](C)[O-].CSCN -> CSCNCN(C)O | -62 ± 2
C=[N+](C)[O-].CSCN -> CN(O)CCSCN | -86 ± 2
C=[N+](C)[O-].CSCN -> C=NC.CS(=O)CN | -75 ± 2
C=[N+](C)[O-].N#CCN -> CN1CN=C(CN)O1 | -102 ± 2
C=[N+](C)[O-].N#CCN -> N#CCN.[CH]N(C)O | 121 ± 2
C=[N+](C)[O-].N#CCN -> C=NO/C(CN)=N\C | -39 ± 2
C=[N+](C)[O-].NCC1CCC1 -> C=NO.CNCC1CCC1 | -18 ± 3
C=[N+](C)[O-].CN -> CNCN(C)O | -71 ± 2
C=[N+](C)[O-].CN -> CN.[CH]N(C)O | 121 ± 2
C=[N+](C)[O-].CN -> CN(O)CCN | -89 ± 2
C=[N+](C)[O-].NCC1CC1 -> C=NC.[O-][NH2+]CC1CC1 | 91 ± 3
C=[N+](C)[O-].NCC1CC1 -> C=NO.CNCC1CC1 | -16 ± 3
C=[N+](C)[O-].CC(C)CN -> CN(O)CC(C)(C)CN | -85 ± 3
C=[N+](C)[O-].CC(C)CN -> C=NO.CNCC(C)C | -18 ± 3
NCN.O=[O+][O-] -> NC(N)OOO | -237 ± 2
NCN.O=[O+][O-] -> NCNOOO | -76 ± 2
NCc1ccccc1.O=[O+][O-] -> NCC1=CC=C[C@H]2OOO[C@@H]12 | -100 ± 4
NCc1ccccc1.O=[O+][O-] -> [NH2+]=Cc1ccccc1.[O-]OO | -19 ± 9
NCc1ccccc1.O=[O+][O-] -> OOONCc1ccccc1 | -74 ± 3
NCc1ccc(N)cc1.O=[O+][O-] -> NC[C@]12C=CC(N)=C[C@H]1OOO2 | -116 ± 4
NCc1ccc(N)cc1.O=[O+][O-] -> NCC1=CC=C(N)[C@H]2OOO[C@@H]12 | -109 ± 4
NCc1ccc(N)cc1.O=[O+][O-] -> NC=C1C=CC(=[NH2+])C=C1.[O-]OO | -12 ± 9
NCc1ccc(C(F)(F)F)cc1.O=[O+][O-] -> NC(OOO)c1ccc(C(F)(F)F)cc1 | -215 ± 4
NCc1ccc(C(F)(F)F)cc1.O=[O+][O-] -> NCC1=CC=C(C(F)(F)F)[C@H]2OOO[C@@H]12 | -95 ± 5
NCc1ccc(C(F)(F)F)cc1.O=[O+][O-] -> NC[C@]12C=CC(C(F)(F)F)=C[C@H]1OOO2 | -104 ± 5
NCc1ccc(C(F)(F)F)cc1.O=[O+][O-] -> NCC1=C[C@H]2OOO[C@@]2(C(F)(F)F)C=C1 | -95 ± 5
NCc1ccc(C(F)(F)F)cc1.O=[O+][O-] -> OOONCc1ccc(C(F)(F)F)cc1 | -71 ± 4
NCc1ccc(C(F)(F)F)cc1.O=[O+][O-] -> NCc1ccc(C(F)(F)F)cc1OOO | -185 ± 4
NCCO.O=[O+][O-] -> NC(CO)OOO | -215 ± 2
NCCO.O=[O+][O-] -> OCCNOOO | -80 ± 2
CC(=O)NCN.O=[O+][O-] -> CC(=O)/[NH+]=C/N.[O-]OO | 37 ± 9
CC(=O)NCN.O=[O+][O-] -> CC(=O)NCNOOO | -72 ± 3